Computed reactions, easiest found (electronic energies, gas phase; products apart; machine-learned potential, ±3 kJ/mol)

From C=C(O)COC(F)(F)F
- O=C1CC1.OC(F)(F)F: barrier 218 kJ/mol; reaction energy 113 kJ/mol
- CC(=O)COC(F)(F)F: barrier 250 kJ/mol; reaction energy -45 kJ/mol  ([1,3] hydrogen shift)
- C/C(O)=C/OC(F)(F)F: barrier 310 kJ/mol; reaction energy -11 kJ/mol  ([1,3] hydrogen shift)
- C=C=COC(F)(F)F.O: barrier 358 kJ/mol; reaction energy 137 kJ/mol  (loss of water)
- C#CCOC(F)(F)F.O: barrier 361 kJ/mol; reaction energy 137 kJ/mol  (loss of water)
- OC1(F)COC(F)(F)C1: barrier 441 kJ/mol; reaction energy -60 kJ/mol
- C=C=O.COC(F)(F)F: barrier 455 kJ/mol; reaction energy 65 kJ/mol  (loss of ketene)
From C=C(O)CSC
- C=C(C)O.C=S: barrier 185 kJ/mol; reaction energy 111 kJ/mol
- CSCC(C)=O: barrier 251 kJ/mol; reaction energy -42 kJ/mol  ([1,3] hydrogen shift)
- C=C=O.[CH2-][SH+]C: barrier 302 kJ/mol; reaction energy 319 kJ/mol  (loss of ketene)
- C=C=CSC.O: barrier 336 kJ/mol; reaction energy 126 kJ/mol  (loss of water)
- C#CCSC.O: barrier 367 kJ/mol; reaction energy 139 kJ/mol  (loss of water)
- C=C=O.CSC: barrier 381 kJ/mol; reaction energy 78 kJ/mol  (loss of ketene)